Isomers by computed energy, kJ/mol (gas phase, no zero-point energy; best shapes found; from a machine-learned potential)

| isomer | energy |
|---|---|
| O/C=C1\[C@@H](F)CN[C@@H]1S | 0 |
| F/C=C1/COCNC1S | 34 ± 3 |
| C/N=C(S)/C(=C\F)CO | 41 ± 3 |
| C=N[C@@H]1S[C@]1(CO)CF | 50 ± 3 |
| C=NC(S)/C(=C\F)CO | 79 ± 3 |
| C=N[C@@H](S)[C@]1(CF)CO1 | 125 ± 3 |

| isomer | energy |
|---|---|
| C[C@@]1(F)C[C@]1(O)C#N | 0 |
| C=C(F)CC(O)=C=N | 85 ± 2 |
| C[C@@]1(F)C[C@]1([O-])C#[NH+] | 238 ± 2 |

| isomer | energy |
|---|---|
| C=CC(Cl)(NC)C(=O)/C=N\N | 0 |
| C=C[C@@](Cl)(NC)[C@H]1O[C@@H]1N=N | 136 ± 3 |
| C=C[C@@](Cl)(NC)[C@H]1O/C1=N/N | 154 ± 3 |

| isomer | energy |
|---|---|
| COC(N)=S=O | 0 |
| COC(=[NH2+])O[S-] | 44 ± 2 |
| COC1(N)OS1 | 57 ± 2 |

| isomer | energy |
|---|---|
| CP(C)(=O)CC(=N)OCN=O | 0 |
| CP12(C)CC(=N)OCN(O1)O2 | 153 ± 3 |
| CP(C)CC(=N)OC[N+](=O)[O-] | 164 ± 3 |
| CP(C)CC(=N)O/C=[N+](\[O-])O | 247 ± 3 |

| isomer | energy |
|---|---|
| C/C(=N\C=O)OCC(C)(C)C | 0 |
| CC(C)(C)COC(=N)CC=O | 28 ± 3 |
| CC(C)(C)COC(=N)/C=C/O | 45 ± 3 |

| isomer | energy |
|---|---|
| N=C(CN)OCCN | 0 |
| N/C=C(/N)OCCN | 52 ± 2 |
| NCCOC1(N)CN1 | 100 ± 2 |

| isomer | energy |
|---|---|
| C[C@@]1(BN)O/C(=N/S)[C@@]1(C)Br | 0 |
| C[C@@]1(Br)[C@@]2(NS)NB[C@]1(C)O2 | 96 ± 3 |
| C[C@H](Br)[C@](C)(BN)OC#[N+][S-] | 99 ± 3 |

| isomer | energy |
|---|---|
| CC=C1C=CC=C1 | 0 |
| C/C=C1/[C@H]2C=C[C@@H]12 | 261 ± 1 |
| C=C[C@]12[C@@H]3[C@H]1C[C@@H]32 | 287 ± 1 |

| isomer | energy |
|---|---|
| CCOC(NCO)OC | 0 |
| CCOC(CNO)OC | 145 ± 3 |
| CCOC([O-])C[NH+](C)O | 248 ± 3 |